Computed reactions and their energies (gas phase, electronic energies; reactants and products apart; from a machine-learned potential)

Start: C=C=C=C(F)Cl.NC1(F)CNN1
→ F[C-](Cl)C#CC[NH2+]C1(F)CNN1: energy change 35.6 ± 0.9 kcal/mol  (addition)

* * *

Start: FC1=CSC1(F)Cl
→ F/C(Cl)=C(\F)C=S: energy change -3.9 ± 0.5 kcal/mol  (ring opening)
→ FC1=C(F)C(Cl)S1: energy change 1.4 ± 0.5 kcal/mol  ([1,3] shift of a group)
→ F[C@@]1(Cl)[C@@H]2S[C@@]21F: energy change 26.8 ± 0.5 kcal/mol
→ FC1(F)C=[S+][C-]1Cl: energy change 34.2 ± 2.1 kcal/mol  ([1,2] shift of a group)
→ FC1=C(Cl)SC1F: energy change -0.8 ± 0.5 kcal/mol  ([1,3] shift of a group)
→ F/C=C1/SC1(F)Cl: energy change 7.6 ± 0.5 kcal/mol

* * *

Start: CP(=[NH2+])=C([O-])F
→ CP(N)F.[C-]#[O+]: energy change -14.1 ± 0.4 kcal/mol  (loss of carbon monoxide)
→ CP=N.F.[C-]#[O+]: energy change 37.0 ± 0.4 kcal/mol
→ C=PN.F.[C-]#[O+]: energy change 31.9 ± 0.4 kcal/mol
→ CP1NC1(O)F: energy change 31.3 ± 0.4 kcal/mol